Reactions found by calculation (gas phase, electronic energies; products apart; from a machine-learned potential, ±0.4 kcal/mol)

C=[C:1]=[C:2]=C(C)CC(C)(C)[OH:3]>>C=[CH:1][C:2]1=C(C)CC(C)(C)[O:3]1
broken O3-H4; formed C1-H4, C2-O3
barrier 52.9 kcal/mol   ΔE -36.4 kcal/mol

C=C=[C:1]=C(C)[CH2:2][C:3](C)(O)[CH3:4]>>C=C=[CH:1]C(C)=[CH2:2].C[C:3](O)=[CH2:4]
broken C2-C3, C4-H5; formed C1-H5
barrier 60.5 kcal/mol   ΔE +12.8 kcal/mol

CC(=C=C=[CH2:1])[CH2:2]C(C)(C)O>>C/C(C#C[CH3:1])=[CH:2]/C(C)(C)O
broken C2-H3; formed C1-H3
barrier 65.7 kcal/mol   ΔE -10.9 kcal/mol

C=C=C=C(C)[CH2:1][C:2](C)(C)[OH:3]>>C=C=C=C(C)[CH:1]=[C:2](C)C.[OH2:3]
broken C1-H4, C2-O3; formed O3-H4
barrier 70.3 kcal/mol   ΔE +12.6 kcal/mol

C=C=C=C(C)[CH2:1][C:2](C)(C)[OH:3]>>C=C=C=C(C)[CH3:1].C[C:2](C)=[O:3]
broken C1-C2, O3-H4; formed C1-H4
barrier 84.9 kcal/mol   ΔE +10.5 kcal/mol

C=C=C=C(C)C[C:1](C)([CH3:2])[OH:3]>>C=C=C=C(C)C[C:1](C)=[O:3].[CH4:2]
broken C1-C2, O3-H4; formed C2-H4
barrier 87.3 kcal/mol   ΔE +8.7 kcal/mol